Computed reactant, transition state and product (gas phase, electronic energies; machine-learned potential, ±3 kJ/mol)

N[C@H]1B[C@H]2CO[C@@H]12 → N=C[BH-]1C2C[OH+]C12

15
reactant, positions in Å
N -1.4 -0.6 1.6
C -0.5 0.3 1.0
B 1.0 0.3 0.7
C 0.8 0.8 -0.8
C 0.7 -0.5 -1.5
O -0.8 -0.6 -1.3
C -0.7 0.6 -0.5
H -1.1 -0.9 2.5
H -1.5 -1.4 1.0
H -0.6 1.3 1.4
H 2.0 0.0 1.3
H 1.3 1.6 -1.3
H 1.2 -1.4 -1.1
H 0.9 -0.4 -2.6
H -1.5 1.3 -0.8

15
transition state, 310 kJ/mol above the reactant
N -0.9 -0.9 1.6
C -0.6 0.4 1.5
B 0.9 0.6 1.0
C 0.7 0.7 -0.6
C 0.4 -0.7 -1.2
O -1.1 -0.5 -1.1
C -0.8 1.0 -0.7
H -0.1 -1.4 1.4
H -1.3 -0.8 -0.1
H -1.3 1.1 1.9
H 1.8 0.5 1.7
H 1.5 1.2 -1.1
H 0.7 -1.6 -0.8
H 0.6 -0.7 -2.3
H -1.0 1.5 -1.6

15
product, +121 kJ/mol relative to the reactant
N -0.6 -1.2 1.8
C -0.6 0.1 1.7
B 0.3 1.0 0.7
C 1.0 0.4 -0.6
C 0.4 -0.8 -1.2
O -1.0 -0.2 -1.1
C -0.3 1.1 -0.7
H 0.2 -1.6 1.3
H -1.4 -0.6 -0.2
H -1.4 0.6 2.3
H 0.8 2.0 1.1
H 1.9 0.8 -1.0
H 0.4 -1.8 -0.8
H 0.5 -0.9 -2.3
H -0.6 1.9 -1.4

Changing bonds at start, saddle and product (Å; atoms numbered as listed): N1–H9 1.01, 1.72, 2.24; C2–C7 1.53, 2.33, 2.63; B3–C7 2.19, 2.40, 1.58; O6–H9 2.53, 1.02, 0.98


CC1=C(C)[Si@H](C)C[C@@H]1C → C[C@H]1[Si@H](C)C[C@@H]2C[C@@]21C

25
reactant, positions in Å
C -0.2 -1.1 2.3
C -0.2 -0.2 1.1
C -1.2 -0.2 0.1
C -2.3 -1.1 0.1
Si -0.7 1.1 -1.2
C -0.2 0.3 -2.8
C 0.7 1.8 -0.2
C 1.0 0.7 0.9
C 2.2 -0.1 0.7
H -1.2 -1.3 2.6
H 0.3 -2.1 2.0
H 0.4 -0.7 3.1
H -3.3 -0.6 0.2
H -2.3 -1.9 0.8
H -2.4 -1.6 -0.9
H -1.8 2.0 -1.5
H 0.7 -0.4 -2.6
H 0.1 1.0 -3.5
H -1.0 -0.3 -3.2
H 0.4 2.7 0.3
H 1.6 2.0 -0.7
H 1.1 1.3 1.9
H 2.2 -0.6 -0.3
H 3.1 0.6 0.6
H 2.4 -0.8 1.4

25
transition state, 338 kJ/mol above the reactant
C -0.6 -0.5 2.6
C -0.2 0.0 1.3
C -0.6 -0.5 -0.0
C -1.6 -1.6 -0.1
Si -0.5 1.0 -1.2
C -0.1 0.5 -2.9
C 0.8 1.8 -0.1
C 1.0 0.8 1.0
C 2.0 -0.3 0.5
H -1.7 -0.4 2.8
H -0.4 -1.6 2.7
H -0.0 -0.0 3.4
H -2.6 -1.2 0.2
H -1.4 -2.4 0.6
H -1.7 -2.0 -1.1
H -1.8 1.7 -1.2
H 0.8 -0.1 -2.9
H 0.1 1.4 -3.5
H -0.9 -0.1 -3.4
H 0.4 2.8 0.3
H 1.7 2.1 -0.7
H 1.4 1.3 1.9
H 0.5 -0.8 -0.4
H 3.1 -0.1 0.6
H 1.8 -1.3 0.9

25
product, +48 kJ/mol relative to the reactant
C 0.1 -0.9 2.4
C 0.3 -0.4 1.0
C -0.7 -0.7 -0.1
C -2.1 -0.8 0.5
Si -0.5 0.6 -1.4
C 0.5 0.1 -2.9
C 0.3 1.9 -0.3
C 0.9 1.1 0.9
C 1.7 -0.1 0.6
H -0.8 -0.6 2.8
H 0.2 -2.0 2.4
H 0.9 -0.6 3.1
H -2.4 0.2 0.9
H -2.2 -1.5 1.3
H -2.8 -1.0 -0.3
H -1.8 1.0 -1.8
H 1.5 -0.2 -2.6
H 0.5 1.0 -3.6
H 0.0 -0.7 -3.4
H -0.4 2.6 0.1
H 1.1 2.4 -0.8
H 1.1 1.6 1.8
H -0.4 -1.7 -0.4
H 2.5 -0.4 1.3
H 2.0 -0.3 -0.4

Bond lengths, start to saddle to product (Å; atoms in order): C9–H23 1.09, 1.77, 2.90; C2–C9 2.50, 2.32, 1.51; C3–H23 3.37, 1.26, 1.09


CCC1(Br)NSCS1 → Br.CCC1=NSCS1 (loss of hydrogen bromide)

16
reactant, positions in Å
C 1.0 1.3 1.7
C 1.3 0.5 0.4
C 0.1 0.0 -0.3
Br -1.0 1.7 -0.9
N 0.4 -0.7 -1.5
S -0.7 -2.0 -1.9
C -1.9 -1.6 -0.7
S -1.0 -1.0 0.7
H 0.5 2.2 1.5
H 2.0 1.6 2.2
H 0.5 0.7 2.4
H 1.9 -0.4 0.6
H 1.9 1.2 -0.3
H 0.5 -0.0 -2.3
H -2.4 -2.5 -0.4
H -2.6 -0.8 -1.0

16
transition state, 41 kJ/mol above the reactant
C 0.9 1.3 1.6
C 1.4 0.4 0.5
C 0.4 -0.5 -0.1
Br -1.0 1.9 -1.5
N 0.4 -0.8 -1.4
S -0.8 -1.9 -2.0
C -1.9 -1.5 -0.6
S -0.8 -1.2 0.8
H 0.1 1.9 1.3
H 1.7 1.9 2.0
H 0.6 0.7 2.5
H 2.2 -0.2 0.8
H 1.8 1.1 -0.3
H 0.6 0.0 -2.0
H -2.5 -2.4 -0.4
H -2.5 -0.6 -0.7

16
product, -26 kJ/mol relative to the reactant
C 0.6 1.5 1.3
C 1.3 0.4 0.6
C 0.3 -0.5 -0.0
Br 0.8 2.4 -2.7
N -0.1 -0.5 -1.2
S -1.2 -1.6 -1.8
C -1.8 -2.1 -0.1
S -0.4 -1.8 1.0
H 0.0 2.1 0.7
H 1.4 2.2 1.8
H -0.0 1.2 2.1
H 1.9 -0.2 1.3
H 1.9 0.8 -0.2
H 0.4 1.1 -2.2
H -2.0 -3.2 -0.1
H -2.7 -1.5 0.2

Changing bonds at start, saddle and product (Å; atoms numbered as listed): C3–Br4 2.05, 3.05, 4.01; N5–H14 1.01, 1.03, 1.88; Br4–H14 2.67, 2.52, 1.45